Loss of acetaldehyde, calculated (gas phase, no zero-point energy; products apart; closed-shell steps only; machine-learned potential, ±0.02 eV)

(barrier, reaction energy; eV)
- C=COC(C)(N)N → C=C(N)N.CC=O: 1.58, 0.37
- C[C@@H](Br)/C([SiH3])=C\C[C@H](C)O → C=C[C@H]([SiH3])[C@@H](C)Br.CC=O: 2.04, 0.76
- CC(N)OC(F)=S → CC=O.NC(F)=S: 2.27, 0.41
- C=C(CC)[C@H](C)C[C@H](C)O → C=C(CC)C(C)C.CC=O: 3.90, 0.58
- CC(=N)[C@H](CCF)[C@H](C)O → CC(=N)CCCF.CC=O: 3.91, 0.73
- CCC#CCC(C)(C)C(C)O → CC=O.CCC#CCC(C)C: 4.00, 0.65